Calculated relative energies of isomers, kcal/mol (gas phase, no zero-point energy; best shapes found; from a machine-learned potential, ±0.5 kcal/mol)

| isomer | energy |
|---|---|
| C=CC(C)(Br)CCl | 0 |
| C=CC(Cl)(Br)CC | 4 |
| C[C@@]1(Br)C[C@@H]1CCl | 7 |
| C[C@@H]1C[C@@]1(Br)CCl | 8 |